Calculated reactions, lowest barriers found (gas phase, electronic energies; products apart; from a machine-learned potential, ±0.02 eV)

Start: COC(O)CC(=N)F
→ C=C(N)F.COC=O: ΔE = 0.57 eV, Ea = 2.11 eV
→ CO.N=C(F)CC=O: ΔE = 0.81 eV, Ea = 2.15 eV
→ COC(O)C=C=N.F: ΔE = 1.44 eV, Ea = 2.86 eV
→ CO/C=C/C(=N)F.O: ΔE = 0.79 eV, Ea = 3.02 eV


Start: C=C1N=C(N)NCC1OC
→ C=C1NC(=N)NCC1OC: ΔE = 0.19 eV, Ea = 2.07 eV
→ C=O.CC1=CCNC(N)=N1: ΔE = 0.48 eV, Ea = 2.15 eV
→ C=C1[N-]C(=N)[NH2+]CC1OC: ΔE = 1.47 eV, Ea = 2.27 eV
→ C=C1[N-]C([NH3+])=NCC1OC: ΔE = 1.59 eV, Ea = 2.29 eV
→ COC1CN=C(N)N=C1C: ΔE = -0.01 eV, Ea = 2.72 eV
→ CO[C@]12CN[C@@H](N)N=C1C2: ΔE = 2.51 eV, Ea = 3.43 eV


Start: CC[C@H](Cl)[C@@](C)(O)S
→ CCC(Cl)C(C)=S.O: ΔE = 0.51 eV, Ea = 1.75 eV
→ CCC(Cl)C(C)=O.S: ΔE = 0.40 eV, Ea = 2.05 eV
→ CC(O)=S.CCCCl: ΔE = 0.35 eV, Ea = 3.39 eV